Isomers by computed energy, kcal/mol (gas phase, electronic energies; best shapes found; machine-learned potential)

isomer,energy
C=NC1=CB1,0.0
B=C=C=NC,6.2 ± 0.3
B=CC1=NC1,33.6 ± 0.3
C/N=C1B=C\1,43.9 ± 0.3

---

isomer,energy
CC(C)C1CCC=CC1=O,0.0
CC(C)CC1=CC=CCO1,18.8 ± 0.4
CC(C)/C=C1/C=CCCO1,19.1 ± 0.4
C=C/C=C\C(=O)CC(C)C,19.8 ± 0.4
CC(C)C[C@@]12CC=C[C@@H]1O2,29.6 ± 0.4
CC(C)CC1=C[C@@H]2C[C@@H]2O1,30.8 ± 0.4
C=C=C/C=C(\O)CC(C)C,39.0 ± 0.4
C=CC=C=C(O)CC(C)C,44.4 ± 0.4
CC(C)C/C(O)=C/C1C=C1,65.7 ± 0.4

---

isomer,energy
C[C@]12CO[C@@H]3[C@H]1O[C@@H]3N2,0.0
C[C@@]12CO[C@]1(C=N)[C@H]2O,17.7 ± 0.7
C[C-]1CO/C(=C/O)C=[NH+]1,17.8 ± 0.7
C[C@@]12COC(=CN1)[C@H]2O,50.5 ± 0.7

---

isomer,energy
C=C=C/C=C/C=C,0.0
C=C=C/C=C\C=C,1.3 ± 0.3
C=CC1C=CC1=C,2.9 ± 0.3
C[C@]12C=C[C@H]1C=C2,13.6 ± 0.3
C=CC1=C[C@@H]2C[C@H]12,15.5 ± 0.3
C=CC1=C(C)C=C1,28.9 ± 0.3
C1=C2CC[C@@H]3[C@H]1[C@H]23,31.1 ± 0.3
C=CCC1=CC=C1,38.6 ± 0.3

---

isomer,energy
C=CC(=O)C[N+](=O)[O-],0.0
C=CC(=O)CON=O,1.1 ± 0.6
C=CC(=O)/C=[N+](/[O-])O,2.1 ± 0.6
O=C1CN2OCC1O2,2.6 ± 0.6
C=CC(=O)O[N+](=C)[O-],8.6 ± 0.6
C=CC(=O)/C=[N+](\[O-])O,8.8 ± 0.6
O=[N+]1CC([O-])=CCO1,41.0 ± 2.1

---

isomer,energy
COC(=O)/C(C)=C/O,0.0
COC(=CC=O)OC,28.2 ± 0.3
C#CC(O)(OC)OC,54.7 ± 0.3
COC(=C=CO)OC,58.8 ± 0.3

---

isomer,energy
CC(=O)NCC(=O)/C=C\S,0.0
CC(=O)NC/C(O)=C/C=S,1.8 ± 0.7
CC1=NCC(=O)C(CS)O1,11.6 ± 0.7

---

isomer,energy
C/C=C\C(N)C(=C=O)SC#N,0.0
CC(/C=C/N)OC#CSC#N,31.9 ± 0.8
C/C=C\C(N)OC#CSC#N,34.9 ± 0.8

---

isomer,energy
CS(=O)(=O)CC(=O)/C=C\F,0.0
CS(=O)(=O)/C=C(O)/C=C\F,3.7 ± 0.7
CS1(=O)=CC(=O)CC(F)O1,20.7 ± 0.7
CS(=O)(=O)CC(O)=C=CF,25.8 ± 0.7
C=S1(=O)CC(=O)CC(F)O1,32.6 ± 0.7
CS(=O)(O)=CC(=O)/C=C\F,39.3 ± 0.7
C=S(=O)(O)CC(=O)/C=C\F,44.9 ± 0.7
C=S(C)(=O)OC(F)C=C=O,52.2 ± 0.7
C=S1(=O)CC(O)(/C=C\F)O1,58.7 ± 0.7

---

isomer,energy
C=CC(=O)CC(C)=O,0.0
C=CC(=O)CCC=O,5.4 ± 0.3
C=CC(=O)/C=C\CO,17.4 ± 0.3
C=CC(=O)/C=C/CO,17.6 ± 0.3
C/C=C1/C[C@@H]2O[C@@H]2O1,23.6 ± 0.3
C=CC(=O)CC1CO1,29.1 ± 0.3
C=C/C(O)=C\C1CO1,37.6 ± 0.3
OC1=CC[O+]2[CH-]C2C1,96.4 ± 0.3